Computed reactions and their energies (gas phase, no zero-point energy; reactants and products apart; closed-shell steps only)

Reactions of C=CC(N)SC.CCN1NS1

| product | reaction energy (kcal/mol) | kind |
|---|---|---|
| CCN1SN1CCC(N)SC | -22.0 ± 0.8 | addition |

Reactions of C[C@H]1S[C@@H]1S

| product | reaction energy (kcal/mol) | kind |
|---|---|---|
| CC(S)C=S | +1.1 ± 0.4 |  |
| CC=C(S)S | +0.7 ± 0.3 |  |
| C=CC(S)S | +6.2 ± 0.4 |  |
| CCSC=S | -2.3 ± 0.3 |  |
| SC1CCS1 | +1.6 ± 0.4 |  |

Reactions of C[C@H](F)C(=O)[C@H]1CO1

| product | reaction energy (kcal/mol) | kind |
|---|---|---|
| CC(F)C(=O)CC=O | -24.4 ± 0.6 |  |
| C=CC(=O)C1CO1.F | +11.3 ± 0.6 | loss of hydrogen fluoride |
| CC(F)/C(O)=C1/CO1 | +18.9 ± 0.6 | [1,3] hydrogen shift |
| C/C(F)=C(\O)C1CO1 | +6.0 ± 0.6 | [1,3] hydrogen shift |